Substituent effects on [R]CC(=O)OC(C)=O with phosphine (addition), computed (gas phase, no zero-point energy; relative to separate molecules; lowest routes found; machine-learned potential, ±0.8 kcal/mol)

R = vinyl: C=CCC(=O)OC(C)=O.P → C=CCC(O)(P)OC(C)=O

| R | barrier (kcal/mol) | reaction energy (kcal/mol) |
|---|---|---|
| 4-cyanophenyl | 41.9 | -9.2 |
| amino | 44.2 | -8.0 |
| 2-oxopropyl | 47.2 | -4.9 |
| 4-methoxyphenyl | 48.9 | -7.2 |
| difluoromethyl | 46.5 | -7.6 |
| vinyl | 43.2 | -7.5 |
| methoxy | 48.9 | -6.9 |
| trifluoromethyl | 44.5 | -8.0 |